Computed barriers and reaction energies (gas phase, no zero-point energy; products apart; from a machine-learned potential)

CC([OH:1])[C:2]1=CC1=[S:3] → C[C@H]1[O:1][C@:2]12C=C2[SH:3] (rearrangement): broken O1-H4; formed O1-C2, S3-H4; Ea = 48.2 ± 0.5 kcal/mol   energy change 25.8 ± 0.5 kcal/mol

C[CH:1](O)C1=CC1=[S:2] → C/[C:1](O)=C1C=C/1[SH:2] ([1,5] hydrogen shift): broken C1-H3; formed S2-H3; Ea = 56.8 ± 0.5 kcal/mol   energy change 17.1 ± 0.5 kcal/mol

CC(O)[C:1]1=CC1=[S:2] → C[C@@H](O)[C@@:1]12C=C1[S:2]2 (ring closure (ring of 3)): formed C1-S2; Ea = 64.7 ± 2.1 kcal/mol   energy change 33.5 ± 0.5 kcal/mol

S=C1C=C1[CH:2]([CH3:1])[OH:3] → S=C1C=C1[CH:2]=[CH2:1].[OH2:3] (loss of water): broken C1-H4, C2-O3; formed O3-H4; Ea = 72.3 ± 0.5 kcal/mol   energy change 10.4 ± 0.5 kcal/mol

CC(O)C1=[CH:1]C1=[S:2] → CC(O)C1=[C:1]=C1[SH:2] ([1,3] hydrogen shift): broken C1-H3; formed S2-H3; Ea = 74.2 ± 0.5 kcal/mol   energy change 26.4 ± 0.5 kcal/mol

OC([CH3:1])[C:2]1=CC1=[S:3] → O[C@@H]1[CH2:1][C@@:2]12C=C2[SH:3] (rearrangement): broken C1-H4; formed C1-C2, S3-H4; Ea = 76.3 ± 0.5 kcal/mol   energy change 31.3 ± 0.5 kcal/mol

C[C@H:1](/C=[N:2]/[C@H]1CO1)[CH2:3][SH:4] → C/[CH:1]=C/[NH:2]C1CO1.[CH2:3]=[S:4] (fragmentation): broken C1-C3, S4-H5; formed N2-H5; Ea = 35.2 ± 0.6 kcal/mol   energy change 31.8 ± 0.6 kcal/mol

C[C@@H](CS)/[CH:1]=N/[C@H:2]1[CH2:3][O:4]1 → CC(CS)[CH2:1]/N=[CH:2]\[CH:3]=[O:4] (rearrangement): broken C2-O4, C3-H5; formed C1-H5; Ea = 47.6 ± 0.6 kcal/mol   energy change -12.7 ± 0.6 kcal/mol

C[C@H](/C=N/[C@H:1]1[CH2:2][O:3]1)CS → CC(/C=N/[CH2:1][CH:2]=[O:3])CS (rearrangement): broken C1-O3, C2-H4; formed C1-H4; Ea = 54.3 ± 0.6 kcal/mol   energy change -17.0 ± 0.6 kcal/mol

C[C@@H](/C=N/[C@@H:1]1[CH2:2][O:3]1)CS → CC(/C=N/[C:1]([CH3:2])=[O:3])CS (rearrangement): broken C1-H4, C2-O3; formed C2-H4; Ea = 62.3 ± 2.1 kcal/mol   energy change -32.4 ± 0.6 kcal/mol

C[C@@H:1](/C=N/[C@@H]1CO1)[CH2:2][SH:3] → C[CH2:1]/C=N/C1CO1.[CH2:2]=[S:3] (fragmentation): broken C1-C2, S3-H4; formed C1-H4; Ea = 87.1 ± 0.6 kcal/mol   energy change 27.2 ± 0.6 kcal/mol